Isomers, calculated energies in kcal/mol (gas phase, electronic energies; best shapes found; machine-learned potential)

| isomer | energy |
|---|---|
| C/C=C/C(C)=C(\C)CC | 0.0 |
| C=C(CC)/C(C)=C/CC | 1.9 ± 0.4 |
| CC/C=C(\C)C1(C)CC1 | 9.9 ± 0.4 |
| CC/C(C)=C(\C)C1CC1 | 11.8 ± 0.4 |

---

| isomer | energy |
|---|---|
| C=C(C)OC(C)C(=O)O[SiH2]N | 0.0 |
| CC1(C)N[SiH2]C(C)(C(=O)O)O1 | 18.1 ± 0.8 |
| C[C@H]1CN[SiH2][C@@](C)(C(=O)O)O1 | 23.9 ± 0.8 |
| C[C@H]1COC(=O)[C@](C)([SiH2]N)O1 | 24.5 ± 0.8 |
| C=C(C)OC(C)([SiH2]N)C(=O)O | 29.0 ± 0.8 |
| C=C1CC(O)(O)C(C)([SiH2]N)O1 | 34.5 ± 0.8 |

---

| isomer | energy |
|---|---|
| CCCC[C@](C)(F)[C@@H]1CP1 | 0.0 |
| CCCCC(C)(F)C(C)=P | 3.0 ± 0.7 |
| C=C(P)C(C)(F)CCCC | 4.6 ± 0.7 |

---

| isomer | energy |
|---|---|
| O=CCCC=S | 0.0 |
| C=CSCC=O | 3.2 ± 0.4 |
| C=COCC=S | 19.9 ± 0.4 |
| C=CSC1CO1 | 26.4 ± 0.4 |